Computed reactions and their energies (gas phase, electronic energies; reactants and products apart; closed-shell steps only; from a machine-learned potential, ±0.5 kcal/mol)

**C[C@@H]1ON(C)[C@@](C)(Cl)O1**
- CC(=O)N(C)OC(C)Cl: reaction energy -7 kcal/mol
- C=CON(C)C(C)(O)Cl: reaction energy 14 kcal/mol
- C=N[C@@](C)(Cl)O[C@H](C)O: reaction energy -25 kcal/mol
- C=COC(C)(Cl)N(C)O: reaction energy 20 kcal/mol
- C=C(Cl)N(C)OC(C)O: reaction energy 16 kcal/mol

---

**Br.CCl**
- CBr.Cl: reaction energy -3 kcal/mol
- ClCBr.[H][H]: reaction energy 20 kcal/mol

---

**B.ClCC1CCC1**
- ClCC1CBCC1.[H][H]: reaction energy -29 kcal/mol
- ClCC1BCCC1.[H][H]: reaction energy -27 kcal/mol

---

**S=C1CC12CN2**
- C=C1SC12CN2: reaction energy -9 kcal/mol
- C=C1CNC1=S: reaction energy -44 kcal/mol
- CC12CN1C2=S: reaction energy -15 kcal/mol
- CC(=S)C1=NC1: reaction energy -22 kcal/mol

---

**CCC(CN)C(=N)OC**
- CCC(C#N)CN.CO: reaction energy 11 kcal/mol
- C=O.CCC(C=N)CN: reaction energy 27 kcal/mol
- C=N.CCCC(=N)OC: reaction energy 22 kcal/mol
- CCCCN.COC#N: reaction energy 29 kcal/mol
- CCC(C)(N)C(=N)OC: reaction energy -3 kcal/mol

---

**CSC(C)(F)CN**
- C=C(CN)SC.F: reaction energy 15 kcal/mol
- C=C(F)CN.CS: reaction energy 26 kcal/mol
- CNCC(C)(F)S: reaction energy 6 kcal/mol
- CC(=S)CN.CF: reaction energy 26 kcal/mol